Computed barriers and reaction energies (gas phase, no zero-point energy; products apart; ±0.02 eV)

BrC1CO[C:1](Br)([Br:2])[NH:3]1 → BrC1CO[C:1](Br)=[N:3]1.[BrH:2] (loss of hydrogen bromide): broken C1-Br2, N3-H4; formed Br2-H4; Ea = 1.00 eV, energy change +0.37 eV

BrC1(Br)OC[CH:2]([Br:1])[NH:3]1 → BrC1(Br)OC[CH:2]=[N:3]1.[BrH:1] (loss of hydrogen bromide): broken Br1-C2, N3-H4; formed Br1-H4; Ea = 1.25 eV, energy change +0.69 eV

BrC1(Br)N[CH:2]([Br:1])[CH2:3]O1 → BrC1(Br)N[CH:2]=[CH:3]O1.[BrH:1] (loss of hydrogen bromide): broken Br1-C2, C3-H4; formed Br1-H4; Ea = 1.66 eV, energy change +0.85 eV

BrC1N[C:3](Br)([Br:4])[O:2][CH2:1]1 → BrC(N[C:3](Br)=[O:2])[CH2:1][Br:4] (rearrangement): broken C1-O2, C3-Br4; formed C1-Br4; Ea = 1.91 eV, energy change -1.01 eV

BrC1(Br)N[CH:2]([Br:1])[CH2:3]O1 → BrC1(Br)N[CH2:2][CH:3]([Br:1])O1 (rearrangement): broken Br1-C2, C3-H4; formed Br1-C3, C2-H4; Ea = 3.03 eV, energy change +0.06 eV

BrC1C[O:1][C:2](Br)(Br)[NH:3]1 → BrC(C[OH:1])[N:3]=[C:2](Br)Br (rearrangement): broken O1-C2, N3-H4; formed O1-H4; Ea = 3.21 eV, energy change +0.32 eV